Computed reactions, easiest found (electronic energies, gas phase; machine-learned potential, ±0.5 kcal/mol)

**C=C(C)C=C=CN**

| product | reaction energy (kcal/mol) | barrier (kcal/mol) | kind |
|---|---|---|---|
| CC1=C/C(=C\N)C1 | -4 | 39 | ring closure (ring of 4) |
| CC(C)=CC#CN | 1 | 46 | [1,5] hydrogen shift |
| C=C(C)/C=C/C=N | -19 | 50 | [1,3] hydrogen shift |
| CC1(C)C=C1C=N | 17 | 52 |  |